Calculated barriers (gas phase, electronic energies; closed-shell steps only; machine-learned potential)

# O=CC1(O)CC1=O

| product | barrier (kcal/mol) | kind |
|---|---|---|
| C=C(O)C(=O)C=O | 10.8 ± 0.3 |  |
| O=C=C/C(O)=C\O | 25.2 ± 0.3 |  |
| O=C=C(O)CC=O | 25.7 ± 0.4 |  |
| O=C/C=C(/O)C=O | 55.8 ± 0.3 |  |

# CB/C(=C\N)N(C)C

| product | barrier (kcal/mol) | kind |
|---|---|---|
| C[BH2-]C(C=N)=[N+](C)C | 47.4 ± 0.6 | [1,4] hydrogen shift |

# C/C=N\C(C)C(C)=O

| product | barrier (kcal/mol) | kind |
|---|---|---|
| CC1=N[C@@H](C)O[C@@H]1C | 54.5 ± 0.6 |  |

# CCCC#CC(C)O

| product | barrier (kcal/mol) | kind |
|---|---|---|
| C=C.C=C=CC(C)O | 59.7 ± 0.4 | loss of ethylene |
| CC=C=C(O)CCC | 67.5 ± 0.3 | [1,3] shift of a group |
| C=CC#CCCC.O | 69.6 ± 0.3 | loss of water |
| CCC/C=C1/OC1C | 77.9 ± 0.3 |  |
| C#CCCC.CC=O | 80.6 ± 0.3 | loss of acetaldehyde |